Easiest reactions found, calculated (gas phase, no zero-point energy; reactants and products apart; closed-shell steps only; from a machine-learned potential)

reaction, barrier, reaction energy (kcal/mol)
C/C([O-])=C\C(=O)CS(C)=O>>C=C([O-])C(OSC)C(C)=O,48.4 ± 0.7,28.5 ± 0.7
C=C=C(C)NNC>>C=CC(C)=N.C=N,39.9 ± 0.6,-22.0 ± 0.5
C=C=C(C)NNC>>C=C/C(C)=N/NC,46.5 ± 0.5,-25.4 ± 0.5
C=C=C(C)NNC>>C=C=C(C)N.C=N,78.6 ± 0.5,-3.4 ± 0.5
C=C=C(C)NNC>>CC1=C(C)N(C)N1,83.3 ± 0.5,-9.8 ± 0.5
CC(=S)CC1(C)CC1>>C=C(C)CCC(C)=S,52.4 ± 0.6,-6.2 ± 0.6
CC(=S)CC1(C)CC1>>C/C(S)=C\C1(C)CC1,58.6 ± 0.6,3.9 ± 0.6
CC(=S)CC1(C)CC1>>C=C(C)S.C=C1CC1,62.4 ± 0.6,40.7 ± 0.6
CC(=S)CC1(C)CC1>>C=C(C)S.CC1=CC1,66.7 ± 0.6,52.1 ± 0.6
CC(=S)CC1(C)CC1>>C=CC(C)CC(C)=S,66.8 ± 2.1,-4.3 ± 0.6
CC(=S)CC1(C)CC1>>C[C-]1CC2(C)CC2[SH+]1,70.5 ± 2.1,51.6 ± 0.7
CC(=S)CC1(C)CC1>>CC1=[S+][CH-]C(C)(C)C1,72.8 ± 0.6,14.6 ± 0.6
F[C@]12CO[C@H]1PC2>>OCC1(F)C=PC1,45.6 ± 0.5,-14.9 ± 0.5
F[C@]12CO[C@H]1PC2>>C=C(F)CPC=O,47.0 ± 2.1,-18.1 ± 0.5
F[C@]12CO[C@H]1PC2>>C=O.FC1=CPC1,61.5 ± 2.1,7.6 ± 0.5
F[C@]12CO[C@H]1PC2>>C1=C2CPC2O1.F,67.6 ± 0.5,33.5 ± 0.5
F[C@]12CO[C@H]1PC2>>FPCC1=COC1,67.8 ± 0.5,-13.9 ± 0.5
F[C@]12CO[C@H]1PC2>>FC1=COCPC1,86.8 ± 0.5,-18.6 ± 0.5
CC[C@H]1S[C@H]1C.NC1CC1(F)F>>CC[C@H]1S[C@H](N)CC(F)(F)[C@H]1C,71.6 ± 1.1,-57.4 ± 0.8
OC=C=C1CCC1>>O=CC=C1CCC1,46.7 ± 0.3,-25.3 ± 0.3
OC=C=C1CCC1>>CCCC#CC=O,64.4 ± 0.3,-14.7 ± 0.3
OC=C=C1CCC1>>O/C=C/C1=CCC1,79.5 ± 0.3,-16.6 ± 0.3
C/C(=C\Cl)[C@H](C)[C@@H](C)C=O>>C=C1[C@H](C)[C@@H](C)[C@H](O)[C@@H]1Cl,43.1 ± 0.7,-9.7 ± 0.7
NC(=S)N=O.NOC(F)SBr>>NS[C@](N)(N=O)O[C@H](F)SBr,57.1 ± 2.2,-34.1 ± 0.8